[1,4] shift of a group, calculated barrier and reaction energy (gas phase, no zero-point energy; from a machine-learned potential)

barrier, reaction energy in kJ/mol
- CO[N-]/N=C\SC → CSC(C)/N=N\[O-]: 205 ± 9, -119 ± 2
- [NH2+]=CCOC(F)(F)F → NC(F)C[O+]=C(F)F: 165 ± 2, 149 ± 2
- CC#CC(=O)C(=S)Br → CC(Br)=C=C([O-])C#[S+]: 225 ± 2, 158 ± 2
- CS(=O)CC(=[NH2+])[N+](=O)[O-] → CS(=O)(=O)CC(N)=[N+]=O: 183 ± 9, -76 ± 3